Computed reactions and their energies (gas phase, no zero-point energy; relative to separate molecules; products apart, ions in contact; machine-learned potential, ±0.8 kcal/mol)

reactant: C/C=N\OC(C)PO
product: C/C=P\O.CCN=O
reaction energy: 28 kcal/mol

reactant: C/C=N\OC(C)PO
product: C=CPO.CCN=O
reaction energy: 36 kcal/mol

reactant: CC(=O)/N=C/S.CCS/N=C/N
product: CC(=O)/N=C/[S-].CCSNC=[NH2+]
reaction energy: -7 kcal/mol

reactant: CC(=O)/N=C/S.CCS/N=C/N
product: CCS/N=C(/N)C(S)/N=C(/C)O
reaction energy: -19 kcal/mol

reactant: CC(=O)/N=C/S.CCS/N=C/N
product: CCSN1OC(C)=N[C@H](S)[C@@H]1N
reaction energy: 22 kcal/mol

reactant: COCC(O)C(=O)CS(C)=O
product: COC/C(O)=C(/O)CS(C)=O
reaction energy: 3 kcal/mol

reactant: COCC(O)C(=O)CS(C)=O
product: COCC(O)/C([O-])=C/[S+](C)O
reaction energy: 14 kcal/mol

reactant: COCC(O)C(=O)CS(C)=O
product: C=C(O)C(O)COC.C=S=O
reaction energy: 27 kcal/mol

reactant: COCC(O)C(=O)CS(C)=O
product: COCC(O)/C([O-])=C\[S+](C)O
reaction energy: 18 kcal/mol

reactant: COCC(O)C(=O)CS(C)=O
product: [CH2-][S+](O)CC(=O)C(O)COC
reaction energy: 29 kcal/mol

reactant: COCC(O)C(=O)CS(C)=O
product: [CH2-][S+]1CC(O)(C(O)COC)O1
reaction energy: 29 kcal/mol

reactant: COCC(O)C(=O)CS(C)=O
product: COCC(O)/C(O)=C/S(C)=O
reaction energy: 6 kcal/mol

reactant: COCC(O)C(=O)CS(C)=O
product: COCC(O)=C=O.[CH2-][S+](C)O
reaction energy: 67 kcal/mol